Isomers, calculated energies in kJ/mol (electronic energies, gas phase; best shapes found; from a machine-learned potential, ±3 kJ/mol)

CC[C@]1(S)CO[C@@H](C)[C@@H]1C  0
C/C=C(\C)C(S)(CC)CO  45
C/C=C(\C)C(C)(CO)CS  47
CC[C@](S)(CO)[C@@H]1C[C@H]1C  71